Calculated reaction energies (gas phase, electronic energies; relative to separate molecules; ±0.9 kcal/mol)

reaction, reaction energy (kcal/mol)
C=[N+](C)[O-].N#CC1=CC(=O)OC1=O -> CN1COC2(OC(=O)C=C2C#N)O1 | -16.0
C=[N+](C)[O-].N#CC1=CC(=O)OC1=O -> CN1CN=C(C2=CC(=O)OC2=O)O1 | -26.8
C#CCC1=CC(=O)OC1=O.C#[N+][O-] -> C#CC[C@]12C=NO[C@H]1C(=O)OC2=O | -36.6
C#CCC1=CC(=O)OC1=O.C#[N+][O-] -> C#CCC1=CC(=O)OC12OC=NO2 | -27.9
C#CCC1=CC(=O)OC1=O.C#[N+][O-] -> C#CC/C1=C/C(=O)O/N=C\OC1=O | -9.2
C=[O+][O-].O=C1C=C(c2ccc(C(F)(F)F)cc2)C(=O)O1 -> O=C1OC(=O)[C@]2(c3ccc(C(F)(F)F)cc3)COO[C@H]12 | -55.4
C=[O+][O-].O=C1C=C(c2ccc(C(F)(F)F)cc2)C(=O)O1 -> O=C1C=C(C2=C[C@H]3OOC[C@@]3(C(F)(F)F)C=C2)C(=O)O1 | -33.1